Ring opening: 4 computed examples (electronic energies, gas phase; from a machine-learned potential)

barrier, reaction energy in kcal/mol
NCC/C([O-])=C/C1CO1 → [CH2-]O/C=C\C(=O)CCN: 49.2 ± 2.1, +27.7 ± 0.7
C1=CC2CC1=NO2 → O=NC1=CC=CC1: 6.2 ± 2.1, -59.4 ± 2.1
CN1C=CC1(C)N → C/N=C/C=C(\C)N: 14.0 ± 0.5, -23.5 ± 0.5
CBC(C)(C)C1=CPC1C → CBC(C)(C)/C(C=P)=C\C: 28.5 ± 0.7, +6.3 ± 0.7